Calculated reaction path (gas phase, electronic energies; ±3 kJ/mol)

OB1CCCC1=S → SC12CCCB1O2

Reactant (Å):
O -2.403 0.013 -0.897
B -1.149 0.074 -0.426
C -0.019 1.118 -0.739
C 1.263 0.355 -0.337
C 0.883 -0.542 0.859
C -0.526 -0.989 0.578
S -1.287 -2.315 1.121
H -2.855 -0.760 -0.529
H 0.005 1.510 -1.753
H -0.159 1.977 -0.072
H 2.097 1.013 -0.098
H 1.578 -0.279 -1.168
H 1.567 -1.369 1.042
H 0.852 0.064 1.771

Transition state (Å), 216 kJ/mol above it:
O -1.334 -0.810 -1.315
B -1.082 0.276 -0.629
C -0.048 1.435 -0.737
C 1.163 0.483 -0.444
C 0.730 -0.703 0.479
C -0.778 -0.750 0.469
S -1.617 -1.861 1.453
H -2.811 -1.257 1.427
H 0.066 1.922 -1.701
H -0.154 2.185 0.044
H 1.996 1.021 0.003
H 1.500 0.074 -1.394
H 1.203 -1.639 0.179
H 1.010 -0.508 1.518

Product (Å), at 214 kJ/mol:
O -1.196 -0.915 -1.201
B -1.067 0.272 -0.615
C -0.074 1.445 -0.755
C 1.145 0.489 -0.448
C 0.726 -0.732 0.444
C -0.785 -0.836 0.365
S -1.677 -1.858 1.449
H -2.760 -1.085 1.583
H 0.039 1.916 -1.727
H -0.182 2.204 0.016
H 1.952 1.041 0.029
H 1.509 0.114 -1.402
H 1.242 -1.637 0.125
H 0.975 -0.549 1.490

Changing bonds at start, saddle and product (Å; atoms numbered as listed): O1–H8 0.97, 3.15, 3.20; O1–C6 2.59, 1.87, 1.62; S7–H8 2.76, 1.34, 1.34


C/C=C(\SC)C(=O)CCCF → C=C/C(SC)=C(\O)CCCF ([1,5] hydrogen shift)

Reactant (Å):
C -2.830 0.387 2.501
C -1.849 0.884 1.500
C -1.090 0.152 0.669
S -1.201 -1.615 0.595
C 0.048 -2.063 1.824
C -0.142 0.885 -0.246
O -0.051 2.095 -0.197
C 0.690 0.077 -1.212
C 1.590 0.950 -2.066
C 2.445 0.137 -3.003
F 1.638 -0.603 -3.862
H -2.978 -0.686 2.426
H -2.480 0.632 3.506
H -3.787 0.893 2.372
H -1.706 1.958 1.433
H -0.218 -1.666 2.801
H 0.062 -3.150 1.868
H 1.033 -1.705 1.533
H 1.272 -0.651 -0.637
H 0.024 -0.526 -1.831
H 0.987 1.652 -2.641
H 2.245 1.551 -1.432
H 3.076 0.774 -3.621
H 3.073 -0.573 -2.463

Transition state (Å), 275 kJ/mol above it:
C -2.250 0.774 2.253
C -2.402 0.770 0.867
C -1.603 -0.079 0.036
S -1.852 -1.804 -0.064
C -0.739 -2.509 1.183
C -0.344 0.541 -0.083
O -0.127 1.580 0.635
C 0.787 -0.056 -0.876
C 1.685 1.027 -1.462
C 2.789 0.453 -2.312
F 2.251 -0.186 -3.426
H -1.880 -0.119 2.743
H -1.179 1.353 1.775
H -2.812 1.472 2.862
H -2.731 1.716 0.439
H -1.046 -2.233 2.189
H -0.808 -3.591 1.078
H 0.290 -2.204 1.009
H 1.385 -0.690 -0.214
H 0.381 -0.697 -1.658
H 1.097 1.720 -2.066
H 2.132 1.609 -0.655
H 3.457 1.233 -2.677
H 3.371 -0.292 -1.765

Product (Å), at 38 kJ/mol:
C -1.841 0.785 2.705
C -2.007 0.620 1.387
C -1.013 0.027 0.477
S -1.622 -1.164 -0.668
C -2.105 -2.485 0.466
C 0.266 0.460 0.413
O 0.721 1.501 1.163
C 1.334 -0.046 -0.496
C 1.595 0.918 -1.652
C 2.755 0.480 -2.507
F 2.483 -0.759 -3.080
H -0.942 0.450 3.206
H -0.014 1.842 1.687
H -2.612 1.238 3.310
H -2.947 0.914 0.930
H -2.823 -2.121 1.196
H -2.571 -3.260 -0.138
H -1.233 -2.894 0.972
H 2.246 -0.154 0.095
H 1.056 -1.022 -0.883
H 0.702 1.000 -2.274
H 1.818 1.913 -1.262
H 2.941 1.180 -3.320
H 3.664 0.367 -1.916

Changing bonds at start, saddle and product (Å; atoms numbered as listed): C1–H13 1.09, 1.31, 2.34; O7–H13 4.66, 1.57, 0.97